Computed reactions and their energies (electronic energies, gas phase; reactants and products apart; ±0.6 kcal/mol)

**CONC(=S)NOC(C)=O**

| product | reaction energy (kcal/mol) | kind |
|---|---|---|
| CON/C(S)=N\OC(C)=O | 7 | [1,3] hydrogen shift |
| CO/N=C(/S)NOC(C)=O | 6 | [1,3] hydrogen shift |
| CONC(=N)SOC(C)=O | -14 | [3,3] sigmatropic shift |


**N#Cc1ccc(NC(=S)NC2CC2)cc1**

| product | reaction energy (kcal/mol) | kind |
|---|---|---|
| N#Cc1ccc(/N=C(\[S-])[NH2+]C2CC2)cc1 | 24 | [1,3] hydrogen shift |


**CC(=O)NC(=S)NC#N**

| product | reaction energy (kcal/mol) | kind |
|---|---|---|
| CC(=N)O.N#CN=C=S | 31 |  |
| CC(=O)/N=C(/S)NC#N | 14 | [1,3] hydrogen shift |
| CC(=O)N/C(S)=N\C#N | 6 | [1,3] hydrogen shift |
| C/C(O)=N\C(=S)NC#N | 13 | [1,3] hydrogen shift |
| CC(=O)N=C=S.N=C=N | 26 |  |
| CC(=O)[NH2+]/C([S-])=N/C#N | 34 | [1,3] hydrogen shift |
| C=C=O.N#CNC(=N)S | 51 | loss of ketene |
| C=C(O)NC(=S)NC#N | 22 | [1,3] hydrogen shift |
| C.N#CNC(=S)N=C=O | 23 | loss of methane |


**CSC(Br)=C=S.O=C(Br)N1OS1**

| product | reaction energy (kcal/mol) | kind |
|---|---|---|
| CSC(Br)=C=[S+]SO/N=C(\[O-])Br | -4 |  |
| CS[C@@]1(Br)S[C@@]1(Br)C(=O)N1OS1 | -18 |  |